Computed activation energies (electronic energies, gas phase; relative to separate molecules; closed-shell steps only; from a machine-learned potential)

{"reactant": "CNC.COC(=O)OCOC(F)(F)F", "reactions_ev": [{"product": "CNC(=O)OCOC(F)(F)F.COC", "barrier": 3.44, "error": 0.04}, {"product": "CNCC(=O)OCOC(F)(F)F.CO", "barrier": 3.77, "error": 0.04}]}


{"reactant": "COC(=O)OCCO.FB(F)F", "reactions_ev": [{"product": "COB(F)F.O=C(F)OCCO", "barrier": 1.67, "error": 0.04}, {"product": "C[O+]([B-](F)(F)F)C1(O)OCCO1", "barrier": 1.74, "error": 0.04}, {"product": "COC1(O)OCC[O+]1[B-](F)(F)F", "barrier": 1.79, "error": 0.04}, {"product": "CF.O=C(OCCO)OB(F)F", "barrier": 2.31, "error": 0.04}]}


{"reactant": "CNC(O)OCC(C)=S", "reactions_ev": [{"product": "CC(=S)CO.CNC=O", "barrier": 1.48, "error": 0.03}, {"product": "CC(=S)COC=O.CN", "barrier": 1.72, "error": 0.03, "type": "loss of methylamine"}, {"product": "C/N=C\\O.CC(=S)CO", "barrier": 2.04, "error": 0.03}, {"product": "C/N=C/O.CC(=S)CO", "barrier": 2.33, "error": 0.03}, {"product": "C/N=C/OCC(C)=S.O", "barrier": 2.4, "error": 0.03, "type": "loss of water"}, {"product": "CNC(O)O/C=C(\\C)S", "barrier": 2.51, "error": 0.03, "type": "[1,3] hydrogen shift"}, {"product": "C=C(S)COC(O)NC", "barrier": 2.66, "error": 0.03, "type": "[1,3] hydrogen shift"}]}


{"reactant": "C[C@H]1[C@H](N)[C@@]2(C)CN[C@@H]12", "reactions_ev": [{"product": "C/C=C\\NC/C(C)=C/N", "barrier": 2.58, "error": 0.09}, {"product": "C[C@@H](C=N)[C@@H]1NC[C@H]1C", "barrier": 3.72, "error": 0.03}]}


{"reactant": "N=C(Br)[SiH2]C1=CCS1", "reactions_ev": [{"product": "N=C[SiH](Br)C1=CCS1", "barrier": 1.11, "error": 0.02}, {"product": "Br.N#C[SiH2]C1=CCS1", "barrier": 1.23, "error": 0.02, "type": "loss of hydrogen bromide"}, {"product": "C=CC(=S)[SiH2]C(=N)Br", "barrier": 1.35, "error": 0.02, "type": "ring opening"}]}


{"reactant": "C[C@]1(N)C[C@H](F)S1", "reactions_ev": [{"product": "CC(=N)CC(F)S", "barrier": 1.09, "error": 0.02}, {"product": "C=C(N)CC(F)S", "barrier": 1.31, "error": 0.02}, {"product": "C=CF.CC(N)=S", "barrier": 2.59, "error": 0.02, "type": "retro-[2+2] cycloaddition"}, {"product": "N[C@@H]1CS[C@@H](F)C1", "barrier": 2.88, "error": 0.02}]}


{"reactant": "C=CC(O)(Cl)CON(C)C", "reactions_ev": [{"product": "C=CC(=O)CON(C)C.Cl", "barrier": 1.43, "error": 0.03, "type": "loss of hydrogen chloride"}, {"product": "C=C/C(O)=C/ON(C)C.Cl", "barrier": 1.82, "error": 0.03, "type": "loss of hydrogen chloride"}, {"product": "C=CC(O)(Cl)CO.C=NC", "barrier": 2.38, "error": 0.03}, {"product": "C=C=C(Cl)CON(C)C.O", "barrier": 3.67, "error": 0.03, "type": "loss of water"}, {"product": "C=C/C(Cl)=C/ON(C)C.O", "barrier": 3.75, "error": 0.03, "type": "loss of water"}]}


{"reactant": "COC(=O)OCN.O=[O+][O-]", "reactions_ev": [{"product": "COC(=O)OC=[NH2+].[O-]OO", "barrier": 1.09, "error": 0.09, "type": "hydrogen transfer between molecules"}, {"product": "COC(=O)OCNOOO", "barrier": 1.19, "error": 0.09, "type": "addition"}]}


{"reactant": "NN1CCC(O)N1", "reactions_ev": [{"product": "NN1CCC=N1.O", "barrier": 2.17, "error": 0.02, "type": "loss of water"}, {"product": "N=NCCC(N)O", "barrier": 2.34, "error": 0.02}, {"product": "NN1CC=CN1.O", "barrier": 2.7, "error": 0.02, "type": "loss of water"}]}


{"reactant": "COC(=O)OC[SiH3].c1cc[nH]c1", "reactions_ev": [{"product": "COC(O)(OC[SiH3])n1cccc1", "barrier": 2.24, "error": 0.04, "type": "addition"}, {"product": "COC(=O)n1cccc1.OC[SiH3]", "barrier": 2.54, "error": 0.04}, {"product": "COC(=O)O[C@H]([SiH3])[C@@H]1C=CCN1", "barrier": 2.8, "error": 0.04, "type": "addition"}, {"product": "O=C(OC[SiH3])OCC1C=CCN1", "barrier": 2.95, "error": 0.04, "type": "addition"}, {"product": "COC(O)(OC[SiH3])c1ccc[nH]1", "barrier": 3.2, "error": 0.04, "type": "addition"}]}


{"reactant": "CCC/C(C=N)=C(\\C)CC", "reactions_ev": [{"product": "CCCC1=CNC1(C)CC", "barrier": 2.06, "error": 0.03, "type": "ring closure (ring of 4)"}, {"product": "CCCC1=CN[C@H](C)[C@@H]1C", "barrier": 3.05, "error": 0.03}, {"product": "C#N.CCC/C=C(\\C)CC", "barrier": 4.46, "error": 0.09, "type": "loss of hydrogen cyanide"}]}


{"reactant": "C1[C@H]2P[C@@H]12.CN1C=CCC1", "reactions_ev": [{"product": "CN1CCC[C@H]1P1[C@H]2C[C@H]21", "barrier": 1.34, "error": 0.03, "type": "addition"}, {"product": "CN1CC[C@H](P2[C@H]3C[C@H]32)C1", "barrier": 1.79, "error": 0.03, "type": "addition"}]}